Calculated reactions (gas phase, electronic energies; closed-shell steps only)

C=C1CC[C@@]2(C)[C@@H](C)N12

| product | barrier (eV) | kind |
|---|---|---|
| C=C1CCC(C)=NC1C | 2.26 ± 0.03 |  |


N=C(CP)C(F)CN

| product | barrier (eV) | kind |
|---|---|---|
| N[C@@]1(CP)NC[C@@H]1F | 2.71 ± 0.02 |  |
| C=[PH3].N#CC(F)CN | 2.77 ± 0.02 |  |
| F.N=C(/C=C/N)CP | 2.84 ± 0.02 | loss of hydrogen fluoride |
| NC[C@@H](F)[C@@]1(N)CP1 | 2.92 ± 0.09 |  |
| CP.N#CC(F)CN | 4.22 ± 0.03 |  |
| N#CCP.NCCF | 4.65 ± 0.02 |  |


C[C@@H]1[C@@H](S)CN1CO

| product | barrier (eV) | kind |
|---|---|---|
| C=O.C[C@H]1NC[C@@H]1S | 1.83 ± 0.02 | loss of formaldehyde |
| CCN(CO)CC=S | 2.99 ± 0.02 |  |
| CC(C=S)N(C)CO | 3.33 ± 0.02 |  |